Computed reactions, easiest found (gas phase, no zero-point energy; products apart; closed-shell steps only; machine-learned potential)

# C=COC1(OC)CCOC1

| product | reaction energy (kJ/mol) | barrier (kJ/mol) |
|---|---|---|
| CC=O.COC1=CCOC1 | +37 ± 2 | 188 ± 2 |
| CC=O.COC1=COCC1 | +43 ± 2 | 210 ± 2 |
| C=CO.COC1=CCOC1 | +76 ± 2 | 248 ± 2 |
| C=CO.COC1=COCC1 | +82 ± 2 | 260 ± 2 |
| C=COC(C=C)(CO)OC | +50 ± 2 | 352 ± 2 |
| CO[C@@]12CC[C@@H](COC1)O2 | -83 ± 2 | 352 ± 2 |
| CO[C@@]12CCO[C@@H](CC1)O2 | -97 ± 2 | 397 ± 9 |

# NOC(=C=C=O)CCCO

| product | reaction energy (kJ/mol) | barrier (kJ/mol) |
|---|---|---|
| N=O.O=CC#CCCCO | +165 ± 3 | 238 ± 3 |
| OCCCC1=C=C(O)NO1 | +31 ± 3 | 280 ± 3 |
| C=O.CCC(=C=C=O)ON | +75 ± 3 | 417 ± 3 |

# C=C(C)[C@@H]1C[C@@]1(C)Br

| product | reaction energy (kJ/mol) | barrier (kJ/mol) |
|---|---|---|
| C=C(Br)CC=C(C)C | -23 ± 2 | 171 ± 2 |
| CC(C)=C/C=C(\C)Br | -47 ± 2 | 241 ± 9 |
| C=C(C)/C=C/C(C)Br | -47 ± 2 | 256 ± 9 |

# C=C(C)C1=C=C(N)NCO1

| product | reaction energy (kJ/mol) | barrier (kJ/mol) |
|---|---|---|
| C=C(C)C#CC(=N)N.C=O | +25 ± 3 | 115 ± 3 |
| C=C(C)C#C/C(N)=N\CO | -45 ± 3 | 236 ± 3 |
| C=C(C)C1=C2C(N)N2CO1 | +77 ± 3 | 304 ± 3 |